Isomers by computed energy, kJ/mol (gas phase, no zero-point energy; best shapes found; ±3 kJ/mol)

| isomer | energy |
|---|---|
| CC1=CC(=O)C(N)=C(C)CO1 | 0 |
| C=C1COC(C)=CC(=O)C1N | 48 |
| C=C(C)C(N)C(=C=O)C(C)=O | 49 |
| CC(=C=C=O)OC/C(C)=C/N | 140 |
| CC(=C=C=O)O[C@@H]1[C@H](C)[C@H]1N | 193 |